Loss of hydrogen, calculated barrier and reaction energy (gas phase, electronic energies; products apart, ions in contact; closed-shell steps only)

barrier, reaction energy in kcal/mol
- [BH3-][NH+]1CC1S → BN1CC1S.[H][H]: 46.5 ± 0.4, 10.2 ± 0.4
- CCCC(C)(N)BP → C[C@H]1C[C@@](C)(N)B1P.[H][H]: 48.8 ± 0.6, 32.6 ± 0.6
- C/C(N)=C1\SC[C@H](S)[C@H]1O → C/C(N)=C1\SCC(S)C1=O.[H][H]: 53.6 ± 0.7, 12.6 ± 0.7
- CC1=C(S)COC(C)O1 → C=C1OC(C)OCC1=S.[H][H]: 59.4 ± 0.6, 38.5 ± 0.6
- CC[SiH2]O → CC[SiH]=O.[H][H]: 65.5 ± 0.3, 45.3 ± 0.3
- OC[OH+]CCl → [H][H].[OH+]=COCCl: 67.5 ± 0.4, 11.1 ± 0.3
- CCC(C)(F)C[SiH3] → CC1(F)CC[SiH2]C1.[H][H]: 83.8 ± 0.5, 12.2 ± 0.5
- CC1=C(F)CSCS1 → C=C1SCSC=C1F.[H][H]: 86.5 ± 0.6, 33.5 ± 0.6
- FC1=C(S)[SiH2]CCN1 → FC1=NCC[SiH2]C1=S.[H][H]: 88.6 ± 0.6, 35.7 ± 0.6
- O=C(O)NCCO → O=CCNC(=O)O.[H][H]: 89.0 ± 0.5, 25.4 ± 0.5
- CC[SiH2]O → O[SiH]1CC1.[H][H]: 89.2 ± 0.3, 47.1 ± 0.3
- NC(N)(C=O)CO → NC(N)(C=O)C=O.[H][H]: 92.3 ± 0.5, 29.1 ± 0.5